[1,2] hydrogen shift, calculated barrier and reaction energy (electronic energies, gas phase; closed-shell steps only)

(barrier, reaction energy; kcal/mol)
CC1=C(Br)CO1>>CC1=[O+][CH-]C1Br  69.5 ± 0.4  47.9 ± 2.0
S=C1CN=CS1>>[S-]c1c[nH+]cs1  54.5 ± 0.4  7.1 ± 0.4
Cc1coc(C)c1O>>Cc1[c-][oH+]c(C)c1O  89.6 ± 0.3  81.2 ± 0.3
C=C1CC(C)CN=C1C>>C=C1CC(C)C=[NH+][C-]1C  68.2 ± 0.6  28.0 ± 0.6